Computed reactions, easiest found (gas phase, no zero-point energy; relative to the pair in contact; products in contact; closed-shell steps only; from a machine-learned potential, ±3 kJ/mol)

From CC(F)OS(C)(=O)=O.O=N[O-]
1. CC(F)OS(=O)[O-].CON=O; Ea = 103 kJ/mol   reaction energy -25 kJ/mol  (substitution at carbon)


From CC(F)OS(C)(=O)=O.O=[N+]=O
1. CC(F)[O+]([O-])S(C)(=O)=O.N#[O+]; Ea = 248 kJ/mol   reaction energy +217 kJ/mol  (substitution at oxygen)
2. O=[N+]([O-])O.[CH2+]S(=O)OC(C)F; Ea = 305 kJ/mol   reaction energy +212 kJ/mol


From COCCOS(C)(=O)=O.O=N[O-]
1. COCCOS(=O)[O-].CON=O; Ea = 115 kJ/mol   reaction energy -8 kJ/mol  (substitution at carbon)


From CCOS(C)(=O)=O.[C-]#N
1. C#N.C=S(=O)([O-])OCC; Ea = 50 kJ/mol   reaction energy +35 kJ/mol  (hydrogen transfer between molecules)
2. CC#N.CCOS(=O)[O-]; Ea = 102 kJ/mol   reaction energy -115 kJ/mol  (substitution at carbon)
3. CCOS(C)(=O)([O-])C#N; Ea = 145 kJ/mol   reaction energy +128 kJ/mol  (addition)
4. CCC#N.CS(=O)(=O)[O-]; Ea = 184 kJ/mol   reaction energy -207 kJ/mol  (substitution at carbon)


From CS(=O)(=O)OCCCCO.[Br-]
1. CS(=O)(=O)[O-].OCCCCBr; Ea = 79 kJ/mol   reaction energy -2 kJ/mol  (substitution at carbon)
2. CBr.O=S([O-])OCCCCO; Ea = 172 kJ/mol   reaction energy +109 kJ/mol  (substitution at carbon)
3. C=C.CS(=O)(=O)[O-].OCCBr; Ea = 364 kJ/mol   reaction energy +88 kJ/mol  (loss of ethylene)


From CSC(C)OS(C)(=O)=O.[BH4-]
1. B.CCSC.CS(=O)(=O)[O-]; Ea = 61 kJ/mol   reaction energy -92 kJ/mol
2. B.C.CSC(C)OS(=O)[O-]; Ea = 126 kJ/mol   reaction energy -18 kJ/mol  (loss of methane)
3. B.CCOS(C)(=O)=O.C[S-]; Ea = 185 kJ/mol   reaction energy +58 kJ/mol